Calculated reactions, lowest barriers found (gas phase, no zero-point energy; reactants and products apart; from a machine-learned potential)

Reactant: C=C1NC(C)C1=S
Product: C=C1N[C@@]2(C)S[C@@H]12
Barrier: 189 ± 2 kJ/mol
Reaction energy: 21 ± 2 kJ/mol

Reactant: C=C1NC(C)C1=S
Product: C=C1[C]SC(C)N1
Barrier: 228 ± 9 kJ/mol
Reaction energy: 89 ± 2 kJ/mol

Reactant: C=C1NC(C)C1=S
Product: C=C1N2[C@@H](C)[C@@]12S
Barrier: 287 ± 2 kJ/mol
Reaction energy: 137 ± 2 kJ/mol

Reactant: C=C1NC(C)C1=S
Product: C=CNC(C)=C=S
Barrier: 289 ± 2 kJ/mol
Reaction energy: 32 ± 2 kJ/mol

Reactant: C=C1NC(C)C1=S
Product: C#CC(=S)C(C)N
Barrier: 344 ± 2 kJ/mol
Reaction energy: 46 ± 2 kJ/mol

Reactant: C=C=CC(C)Cl.CC(CF)CS
Product: C=C=C[C@@H](C)SC[C@H](C)CF.Cl
Barrier: 226 ± 4 kJ/mol
Reaction energy: -23 ± 4 kJ/mol

Reactant: C=C=CC(C)Cl.CC(CF)CS
Product: C[C@@H](Cl)[C@H]1C[C@H]1C[C@@H](CF)CS
Barrier: 305 ± 4 kJ/mol
Reaction energy: -117 ± 4 kJ/mol

Reactant: C=C=CC(C)Cl.CC(CF)CS
Product: C=C(F)[C@@H](C[C@H](C)CS)[C@@H](C)Cl
Barrier: 334 ± 4 kJ/mol
Reaction energy: -156 ± 4 kJ/mol